Computed reactions and their energies (gas phase, electronic energies; reactants and products apart; closed-shell steps only; from a machine-learned potential, ±0.7 kcal/mol)

CC1N=C1Br.OC1CNO1
→ Br.C[C@H]1N=C1N1C[C@@H](O)O1: energy change -8.1 kcal/mol

COC1=CCC(C)S1
→ C=CC/C=C(\S)OC: energy change 21.6 kcal/mol
→ CC/C=C\C(=S)OC: energy change 3.8 kcal/mol
→ C=CCCC(=S)OC: energy change 5.0 kcal/mol
→ C/C=C\CC(=S)OC: energy change 4.3 kcal/mol
→ CO[C@H]1S[C@@H]2C[C@H]1C2: energy change 12.8 kcal/mol

C=NC(O)(CCO)OC
→ C=NC(=O)CCO.CO: energy change 5.5 kcal/mol
→ C/N=C(\O)CCO.C=O: energy change 3.7 kcal/mol
→ COC1(O)CCOCN1: energy change -15.6 kcal/mol
→ C/N=C(/O)OC.C=CO: energy change 9.3 kcal/mol
→ C/N=C(\O)OC.C=CO: energy change 7.3 kcal/mol
→ C=NC(=O)OC.CCO: energy change -1.2 kcal/mol

NC1(P)CC1.O=CCC#CF
→ NC1(PC(O)CC#CF)CC1: energy change -15.7 kcal/mol
→ CC#CF.NC1(PC=O)CC1: energy change -1.8 kcal/mol

NNCC(CO)NC(=O)NO
→ NNCC(CO)N/C(O)=N\O: energy change 12.0 kcal/mol
→ NNCC(CO)/N=C(\[O-])[NH2+]O: energy change 28.2 kcal/mol
→ NNCC(CO)[NH2+]/C([O-])=N/O: energy change 25.0 kcal/mol
→ NNCC1COC(=O)N1.NO: energy change 10.7 kcal/mol
→ N=C(O)NO.NNC/C=C\O: energy change 32.5 kcal/mol

C=C(CC)C(CC=N)OC
→ C/C=C1\C[C@H](N)C[C@H]1OC: energy change -14.2 kcal/mol
→ C=O.CC/C(C)=C\CC=N: energy change 8.7 kcal/mol
→ CC[C@H]1CC(=N)C[C@@H]1OC: energy change -21.5 kcal/mol
→ C=C(/C=C\C=N)CC.CO: energy change 13.0 kcal/mol
→ C=CCC.CO/C=C\C=N: energy change 19.9 kcal/mol